Computed activation energies (gas phase, no zero-point energy; closed-shell steps only)

Start: CCOCC/C=C/N
1. CCOCCCC=N; barrier 69.2 ± 0.6 kcal/mol  ([1,3] hydrogen shift)

---

Start: COC1(SF)C[SiH2]1
1. COC(=S)C[SiH2]F; barrier 6.0 ± 0.5 kcal/mol
2. COC(=S)[SiH2]CF; barrier 48.4 ± 2.1 kcal/mol

---

Start: C[C@H](Cl)[C@](C)(Cl)ON
1. C/C(Cl)=C(\C)ON.Cl; barrier 39.1 ± 0.6 kcal/mol  (loss of hydrogen chloride)
2. C=C(ON)C(C)Cl.Cl; barrier 46.1 ± 0.6 kcal/mol  (loss of hydrogen chloride)
3. C=C(Cl)C(C)Cl.[NH3+][O-]; barrier 51.3 ± 0.6 kcal/mol
4. C/C(Cl)=C(/C)Cl.NO; barrier 73.2 ± 0.6 kcal/mol

---

Start: C=C1C(=S)[C@H](F)C[C@@]1(C)N
1. C=C1C(S)=C(F)CC1(C)N; barrier 56.1 ± 0.7 kcal/mol
2. C=C=C(S)C(F)CC(=C)N; barrier 57.9 ± 0.8 kcal/mol
3. C=C1C(=S)C=CC1(C)N.F; barrier 60.2 ± 0.7 kcal/mol  (loss of hydrogen fluoride)
4. C[C@@]12C[C@@H](F)C(=S)[C@]1(C)N2; barrier 71.6 ± 0.7 kcal/mol
5. C=C1[C@@]2(S)N[C@]1(C)C[C@H]2F; barrier 82.9 ± 0.7 kcal/mol
6. CC(=C=S)C(C)(N)/C=C/F; barrier 90.7 ± 2.1 kcal/mol

---

Start: CC[C@](C)(Cl)[C@@H](Cl)Br
1. C/C=C(\C)C(Cl)Br.Cl; barrier 54.2 ± 0.6 kcal/mol  (loss of hydrogen chloride)
2. CC/C(C)=C(/Cl)Br.Cl; barrier 56.2 ± 0.6 kcal/mol  (loss of hydrogen chloride)
3. C=C(CC)C(Cl)Br.Cl; barrier 59.9 ± 0.6 kcal/mol  (loss of hydrogen chloride)
4. C/C=C(/C)C(Cl)Br.Cl; barrier 64.0 ± 0.6 kcal/mol  (loss of hydrogen chloride)
5. CCC(Br)C(C)(Cl)Cl; barrier 83.0 ± 0.6 kcal/mol

---

Start: C=C(O)C1CB1OC
1. COB1CC=C(O)C1; barrier 7.5 ± 0.6 kcal/mol  ([1,3] shift of a group)
2. COB1CC1C(C)=O; barrier 51.5 ± 0.6 kcal/mol  ([1,3] hydrogen shift)
3. C=C(O)/C=C/BOC; barrier 54.4 ± 0.6 kcal/mol
4. COB=C/C=C(\C)O; barrier 56.5 ± 0.6 kcal/mol

---

Start: SC/C=C/c1ccccc1
1. c1ccc(C2CCS2)cc1; barrier 50.9 ± 2.1 kcal/mol
2. C1=CC/C(=C\C2CS2)C=C1; barrier 57.5 ± 0.7 kcal/mol
3. C1=CC/C(=C/C2CS2)C=C1; barrier 67.1 ± 0.7 kcal/mol

---

Start: CN/N=C(\C=N\N)C(Cl)SC
1. C/N=N/C(=C\NN)C(Cl)SC; barrier 16.3 ± 0.8 kcal/mol  ([1,5] hydrogen shift)